Lowest calculated barriers found (gas phase, electronic energies; reactants and products apart; closed-shell steps only)

CON=C1C=C1.C[SiH2]C(C)Cl
- C=CC#N.CO[Si@H](C)[C@@H](C)Cl: Ea = 34.7 ± 0.8 kcal/mol, reaction energy -118.8 ± 0.8 kcal/mol
- CONC1=C[C@H]1[Si@@H](C)[C@H](C)Cl: Ea = 46.2 ± 0.8 kcal/mol, reaction energy -24.7 ± 0.8 kcal/mol
- CONC1=C[C@H]1[C@](C)(Cl)[SiH2]C: Ea = 67.6 ± 0.8 kcal/mol, reaction energy -19.7 ± 0.8 kcal/mol
- CONC1=C[C@H]1C[SiH2][C@@H](C)Cl: Ea = 72.4 ± 0.8 kcal/mol, reaction energy -13.8 ± 0.8 kcal/mol

---

CC1SCC=CC1=O
- C=CC=C=O.CC=S: Ea = 58.8 ± 0.6 kcal/mol, reaction energy +46.1 ± 0.6 kcal/mol
- CC1=C(O)C=CCS1: Ea = 70.1 ± 0.6 kcal/mol, reaction energy +8.8 ± 0.6 kcal/mol
- CC1SC=CC=C1O: Ea = 75.2 ± 0.6 kcal/mol, reaction energy +5.5 ± 0.6 kcal/mol
- CC1=[S+]CCC=C1[O-]: Ea = 76.2 ± 2.1 kcal/mol, reaction energy +35.0 ± 0.6 kcal/mol
- O[C@]12C=CCS[C@H]1C2: Ea = 77.5 ± 2.1 kcal/mol, reaction energy +25.2 ± 0.6 kcal/mol
- C=CCC(=O)C(C)=S: Ea = 77.7 ± 0.6 kcal/mol, reaction energy +19.6 ± 0.6 kcal/mol
- O=C1C[C@H]2CS[C@@H]1C2: Ea = 100.5 ± 0.6 kcal/mol, reaction energy -11.2 ± 0.6 kcal/mol

---

CC(N)(N=O)C1=C(N)SC1
- C=C(C(N)=S)C(C)(N)N=O: Ea = 23.5 ± 0.7 kcal/mol, reaction energy -12.0 ± 0.7 kcal/mol
- CC1(N=O)[NH2+]C/C1=C(/N)[S-]: Ea = 40.3 ± 0.7 kcal/mol, reaction energy +29.2 ± 0.8 kcal/mol

---

C[C@]1(Br)N=CO[C@H](Cl)O1
- C/C(Br)=N/C=O.O=CCl: Ea = 31.1 ± 0.6 kcal/mol, reaction energy +9.9 ± 0.6 kcal/mol
- CC1=N[C@@H](Br)O[C@H](Cl)O1: Ea = 32.7 ± 0.8 kcal/mol, reaction energy -1.7 ± 0.6 kcal/mol
- Br.C=C1N=COC(Cl)O1: Ea = 36.8 ± 0.6 kcal/mol, reaction energy +18.6 ± 0.7 kcal/mol
- C/C(=N/C=O)OC(Cl)Br: Ea = 48.1 ± 0.7 kcal/mol, reaction energy +10.2 ± 0.6 kcal/mol
- Cl[C@H]1OC=N[C@H](CBr)O1: Ea = 68.2 ± 0.6 kcal/mol, reaction energy +1.1 ± 0.6 kcal/mol

---

CC1=NCN(S)C1
- CC1=[NH+]CN([S-])C1: Ea = 52.4 ± 0.5 kcal/mol, reaction energy +40.2 ± 2.1 kcal/mol
- C=[N+]([S-])C/N=C/C: Ea = 59.9 ± 0.5 kcal/mol, reaction energy +21.9 ± 0.5 kcal/mol
- C=NC(C)/C=N/S: Ea = 65.9 ± 0.5 kcal/mol, reaction energy +14.9 ± 0.5 kcal/mol
- C=C1CN(S)CN1: Ea = 74.4 ± 0.5 kcal/mol, reaction energy +10.4 ± 0.5 kcal/mol

---

N/C=C(\N)C1(N)CN1
- N=C(CN)/C(N)=C/N: Ea = 36.6 ± 0.6 kcal/mol, reaction energy -19.5 ± 0.6 kcal/mol
- C=[NH+][C-](N)/C(N)=C/N: Ea = 43.1 ± 0.6 kcal/mol, reaction energy +15.5 ± 0.6 kcal/mol
- CNC(=N)/C(N)=C/N: Ea = 87.5 ± 0.6 kcal/mol, reaction energy -22.0 ± 0.6 kcal/mol

---

CC[SiH2]C1(C)CCC(=O)N1
- CC[Si@H]1NC(=O)CC[C@@H]1C: Ea = 68.5 ± 0.7 kcal/mol, reaction energy -29.1 ± 0.7 kcal/mol
- CC[SiH-]C1(C)CCC(=O)[NH2+]1: Ea = 69.4 ± 0.7 kcal/mol, reaction energy +68.1 ± 0.7 kcal/mol
- CCC1(C)CCC(=O)N[SiH2]1: Ea = 70.4 ± 0.7 kcal/mol, reaction energy -19.2 ± 0.7 kcal/mol
- C=C(CCC(=N)O)[SiH2]CC: Ea = 71.3 ± 0.7 kcal/mol, reaction energy +23.8 ± 0.7 kcal/mol
- CC[SiH2]C(C)(N)CC=C=O: Ea = 83.3 ± 0.7 kcal/mol, reaction energy +36.6 ± 0.7 kcal/mol
- CC[SiH2]/C(C)=C\CC(N)=O: Ea = 83.8 ± 0.7 kcal/mol, reaction energy +10.8 ± 0.7 kcal/mol
- CC[SiH2]/C(C)=C/CC(N)=O: Ea = 88.6 ± 0.7 kcal/mol, reaction energy +10.4 ± 0.7 kcal/mol
- CC[SiH2]/C(C)=C/CC(=N)O: Ea = 96.5 ± 2.1 kcal/mol, reaction energy +21.4 ± 0.7 kcal/mol
- CC[SiH2]C(C)(CC)N=C=O: Ea = 100.2 ± 0.7 kcal/mol, reaction energy +11.3 ± 0.7 kcal/mol
- CC[SiH2]/C(C)=N\C(=O)CC: Ea = 110.3 ± 0.8 kcal/mol, reaction energy +18.8 ± 0.7 kcal/mol

---

C=C(CC(=N)O)SCl
- Cl.O=C1CC(=S)CN1: Ea = 34.1 ± 0.6 kcal/mol, reaction energy -12.2 ± 0.6 kcal/mol
- C=C(CC(N)=O)SCl: Ea = 34.5 ± 0.6 kcal/mol, reaction energy -12.1 ± 0.6 kcal/mol
- C=C(C)SCl.N=C=O: Ea = 42.5 ± 0.6 kcal/mol, reaction energy +2.9 ± 0.6 kcal/mol
- N=C(O)CC(=S)CCl: Ea = 60.6 ± 2.1 kcal/mol, reaction energy -4.3 ± 0.6 kcal/mol
- C#CCC(=N)O.SCl: Ea = 74.8 ± 0.6 kcal/mol, reaction energy +38.4 ± 0.6 kcal/mol